Computed reactions and barriers (gas phase, electronic energies; relative to the pair in contact; products in contact; closed-shell steps only; ±0.8 kcal/mol)

C=[O+:2][CH3:3].FC(F)c1cc[cH:1][nH]1 → C=[O:2].FC(F)C1=[NH+][CH:1]([CH3:3])C=C1 (substitution at carbon): broken O2–C3; formed C1–C3; energy change -28.0 kcal/mol, barrier 16.9 kcal/mol

C=[O+:2][CH3:3].FC(F)c1ccc[nH:1]1 → C=[O:2].FC(F)C1=CC=C[NH+:1]1[CH3:3] (substitution at carbon): broken O2–C3; formed N1–C3; energy change -6.5 kcal/mol, barrier 18.4 kcal/mol

---

O=[N:3][O-:4].c1c[cH:2][nH][cH:1]1 → O=[N:3][C@H:2]1C=C[C@@H:1]([O-:4])N1 (two become one): broken N3–O4; formed C1–O4, C2–N3; energy change 45.2 kcal/mol, barrier 69.7 kcal/mol

---

O=C(O)C[c:1]1ccc[nH:2]1.[O-]N=[O:3] → O=N[O:3]/[C:1](=C/C=C\[NH-:2])CC(=O)O (two become one): broken C1–N2; formed C1–O3; energy change 42.3 kcal/mol, barrier 77.5 kcal/mol

O=C(O)Cc1cc[cH:2][nH:1]1.[O-]N=[O:3] → O=N[O:3]/[CH:2]=C\C=C(\CC(=O)O)[NH-:1] (two become one): broken N1–C2; formed C2–O3; energy change 40.6 kcal/mol, barrier 80.2 kcal/mol

---

C[C+:3](C)C.C[CH:1](c1ccc[nH]1)[CH3:2] → C/[CH:1]=C1\C=CC=[NH+]1.C[C:3](C)(C)[CH3:2] (substitution at carbon): broken C1–C2; formed C2–C3; energy change -17.0 kcal/mol, barrier 30.1 kcal/mol

C[C+](C)[CH3:4].C[CH:3](C)c1cc[cH:2][nH:1]1 → CC(C)=[CH2:4].C[C:3](C)=C1C=C[CH2:2][NH2+:1]1 (exchange): broken C3–H5, C4–H6; formed N1–H6, C2–H5; energy change -9.7 kcal/mol, barrier 92.5 kcal/mol